Loss of ethane, calculated barrier and reaction energy (gas phase, electronic energies; products apart; closed-shell steps only; machine-learned potential)

barrier, reaction energy in kJ/mol
- CCO[SiH]1CCCO1 → CC.O=[Si]1CCCO1: 348 ± 2, 79 ± 2
- CC/C(N)=N/C(C)CSC → CC.CSCC(C)N=C=N: 414 ± 3, 89 ± 3
- CCC(O)/C=C/CN → CC.NC/C=C/C=O: 373 ± 2, 44 ± 2
- CCC(C)NCF → C/C=N\CF.CC: 427 ± 2, 96 ± 2
- CCC(C)NCF → C/C=N/CF.CC: 419 ± 2, 75 ± 2
- CCC(=S)C(C)(O)S → CC.CC1(O)SC1=S: 316 ± 2, 89 ± 2
- CCC(S)C(C)(C)O → CC.CC(C)(O)C=S: 357 ± 2, 87 ± 2
- CCC1(S)C=CPN1 → CC.S=c1cc[pH][nH]1: 302 ± 2, 3 ± 2
- CC/C(O)=C(/C)C(C)F → CC.CC(=C=O)C(C)F: 377 ± 3, 73 ± 3
- C#CCOCC → C#CC=O.CC: 371 ± 1, 26 ± 1
- CCC(=C=C(C)O)CS → CC.CC(=O)C#CCS: 340 ± 3, 67 ± 3
- CC#CC(O)CC → CC.CC#CC=O: 389 ± 1, 62 ± 1